Loss of ketene, calculated barrier and reaction energy (gas phase, no zero-point energy; products apart, ions in contact; closed-shell steps only; machine-learned potential, ±0.02 eV)

barrier, reaction energy in eV
CSCC(=[NH2+])C(C)=O | C=C=O.CSCC=[NH2+] | 2.68 | 0.75
CC(=O)CC(=[NH2+])[SiH3] | C=C([NH3+])[SiH3].C=C=O | 1.88 | 1.52
C=N[C@](C)(CC=O)[C@@H](C)CC | C=C=O.CCC(C)/C(C)=N/C | 2.77 | 0.71
CC(=O)C(F)C=O | C=C=O.O/C=C\F | 2.61 | 1.44
C=C(O)N(C)/N=C(\C)CBr | C=C=O.CN/N=C(\C)CBr | 1.58 | 0.57